Calculated reaction energies (electronic energies, gas phase; products apart; closed-shell steps only; machine-learned potential, ±0.8 kcal/mol)

Start: C/C=C(/CN)SC1CC1

| product | reaction energy (kcal/mol) | kind |
|---|---|---|
| C1=CC1.CCC(=S)CN | 46.5 |  |
| C1CC1.C=CC(=S)CN | 20.0 |  |

Start: C#CC/C(=N\CS(C)(=O)=O)OC

| product | reaction energy (kcal/mol) | kind |
|---|---|---|
| C=C1CC(OC)=NC1S(C)(=O)=O | -35.4 |  |

Start: CO/C(CF)=N/CS(C)(=O)=O

| product | reaction energy (kcal/mol) | kind |
|---|---|---|
| CO/C(CF)=N/C=S(C)(=O)O | 45.8 | [1,3] hydrogen shift |
| C=C(/N=C\S(C)(=O)=O)OC.F | 26.7 | loss of hydrogen fluoride |
| CO/C(CF)=[NH+]/C=S(C)(=O)[O-] | 36.2 | [1,2] hydrogen shift |
| COC1(CF)N=C[SH](C)(=O)O1 | 59.9 |  |